Calculated reactions (gas phase, no zero-point energy; relative to separate molecules; closed-shell steps only)

From BrCCBr.C#N

| product | barrier (kcal/mol) |
|---|---|
| Br/C=N\CCBr | 69.8 ± 0.5 |
| N=CC(Br)CBr | 93.5 ± 0.4 |

---

From C=CC/C(C(=C)C=O)=C(/C)S

| product | barrier (kcal/mol) |
|---|---|
| C=CC/C(C(=C)S)=C(/C)C=O | 38.1 ± 0.8 |
| C=C(C=O)C1=C(C)SC(C)C1 | 51.0 ± 0.8 |
| C=C/C=C(C(C)=[SH+])\C(C)=C/[O-] | 58.8 ± 2.1 |

---

From COc1ccc(CC(Br)CN)cc1

| product | barrier (kcal/mol) |
|---|---|
| Br.COc1ccc(/C=C/CN)cc1 | 50.6 ± 0.9 |
| COc1ccc(C[C-](Br)C[NH3+])cc1 | 67.2 ± 0.9 |
| COC1=C[C@H]2NC[C@@H](Br)C[C@@H]2C=C1 | 90.8 ± 0.9 |
| C=N.COc1ccc(CCBr)cc1 | 109.4 ± 0.9 |

---

From Br.CC(=O)OCCBr

| product | barrier (kcal/mol) |
|---|---|
| CC(O)(Br)OCCBr | 16.9 ± 0.6 |
| CC(=O)Br.OCCBr | 25.2 ± 0.6 |
| BrCCBr.CC(=O)O | 44.8 ± 0.6 |

---

From C=P.CC(=O)CC(C)Br

| product | barrier (kcal/mol) |
|---|---|
| CPO/C(C)=C\C(C)Br | 23.0 ± 0.6 |
| C=C(CC(C)Br)OPC | 24.7 ± 0.6 |
| C=PO[C@H](C)C[C@@H](C)Br | 40.3 ± 0.6 |
| C=P[C@](C)(O)C[C@H](C)Br | 42.1 ± 0.6 |
| CP[C@H](C(C)=O)[C@@H](C)Br | 63.0 ± 0.7 |
| CPC(C)(Br)CC(C)=O | 68.0 ± 0.6 |

---

From COC1=CCNC1(F)C=O

| product | barrier (kcal/mol) |
|---|---|
| COC1=CCN=C1C=O.F | 33.0 ± 0.7 |
| COc1cc[nH]c1C=O.F | 40.2 ± 0.7 |
| COC1=CCNC1=C=O.F | 48.8 ± 0.7 |
| CO[C@]12CCN1[C@]2(F)C=O | 87.5 ± 0.7 |
| CO[C@]12CCN1[C@@]2(F)C=O | 91.1 ± 0.7 |